Calculated barriers (electronic energies, gas phase; relative to separate molecules)

reaction, barrier (kcal/mol)
CS(=O)CC(=N)O>>CS(=O)CC(N)=O,34.6 ± 0.5
CS(=O)CC(=N)O>>N=C=O.[CH2-][S+](C)O,44.8 ± 0.5
CS(=O)CC(=N)O>>C[S+](O)/C=C(\[NH-])O,48.3 ± 0.5
CS(=O)CC(=N)O>>C=C(N)O.C=S=O,48.3 ± 0.5
CS(=O)CC(=N)O>>[CH2-][S+](O)CC(=N)O,52.7 ± 0.5
C=C(C)C(O)(CC)/N=C/C>>C=C(C)C(=O)CC.CC=N,44.5 ± 0.7
C=C(C)C(O)(CC)/N=C/C>>C=C.C=C(C)/C(O)=N/CC,58.7 ± 0.7
C=C(C)C(O)(CC)/N=C/C>>C/C=N/C(O)=C(C)C.C=C,59.2 ± 0.7
C=C(C)C(O)(CC)/N=C/C>>C=C1C[C@H](C)N[C@]1(O)CC,60.7 ± 0.7
C=C(C)C(O)(CC)/N=C/C>>C#CC.CC/N=C(\O)CC,68.5 ± 0.7
C=C(C)C(O)(CC)/N=C/C>>C=C(C)C(=O)/N=C/C.CC,82.0 ± 0.7
C=C(C)C(O)(CC)/N=C/C>>C/C=N/C(=O)CC.C=CC,82.0 ± 0.7
C=C(C)C(O)(CC)/N=C/C>>CC[C@]1(O)N=C(C)C[C@H]1C,99.7 ± 0.7
C=C(C)C(O)(CC)/N=C/C>>C/C=N/[C@]1(O)CCC[C@@H]1C,105.6 ± 0.8
C/C(N)=C(/C)S.OC1=C2CCB12>>CC(=[NH2+])C1(C)S[B-]12CCC=C2O,0.5 ± 0.9
CC(C)(Cl)C1=C2[CH-][S+]21>>C#CC(=S)C(C)(C)Cl,9.9 ± 2.1
CC(C)(Cl)C1=C2[CH-][S+]21>>CC(C)(Cl)C#CC=S,10.0 ± 2.1